Lowest calculated barriers found (electronic energies, gas phase; reactants and products apart; from a machine-learned potential)

reaction, reaction energy, barrier (eV)
O=C(Cl)OCC=S >> O=C(Cl)OC1CS1  -0.10 ± 0.02  1.74 ± 0.02
O=C(Cl)OCC=S >> C=CSOC(=O)Cl  0.50 ± 0.02  1.77 ± 0.02
O=C(Cl)OCC=S >> OC1(Cl)OC=CS1  0.18 ± 0.02  2.00 ± 0.02
O=C(Cl)OCC=S >> Cl[C@@]12OC[C@@H](O1)S2  1.32 ± 0.02  2.00 ± 0.02
O=C(Cl)OCC=S >> O=C(Cl)O/C=C/S  0.03 ± 0.02  2.49 ± 0.02
N=C(CN)N(N)NSC[SiH3] >> N.N=C(CN)/N=N/SC[SiH3]  -0.25 ± 0.03  2.33 ± 0.03
CO[C@@H](C)[C@](C)(N)S >> CO[C@@H](C)[C@](C)([NH3+])[S-]  0.77 ± 0.02  1.33 ± 0.02
OC1C=CSN1 >> O.c1cnsc1  -0.72 ± 0.02  1.69 ± 0.02
OC1C=CSN1 >> NS/C=C\C=O  0.02 ± 0.02  1.83 ± 0.02
OC1C=CSN1 >> N=[S+][CH-]/C=C\O  0.74 ± 0.02  1.85 ± 0.02
OC1C=CSN1 >> N/C(O)=C\C=S  -0.79 ± 0.02  2.89 ± 0.02
OC1C=CSN1 >> N=C(O)CC=S  -0.42 ± 0.02  2.97 ± 0.09
CCC(C)C1OCO1 >> C=O.CCC(C)C=O  0.02 ± 0.01  1.69 ± 0.01
S=C1SN=C2CC=C1O2 >> O=C1C(=S)SN=C2CC12  -0.89 ± 0.03  0.81 ± 0.03
S=C1SN=C2CC=C1O2 >> O=C1CC=C=C([S-])[S+]=N1  0.40 ± 0.09  1.55 ± 0.09
S=C1SN=C2CC=C1O2 >> S=C1SN[C@@]23C=C[C@@]12O3  0.54 ± 0.03  2.69 ± 0.03
S=C1SN=C2CC=C1O2 >> SC1=c2ccc(o2)=NS1  0.62 ± 0.03  2.95 ± 0.03
C[C@@]12N=C[C@@H](CS1)O2 >> C=S.Cc1ncco1  0.77 ± 0.02  1.12 ± 0.02
C[C@@]12N=C[C@@H](CS1)O2 >> CC1=NCC(C=S)O1  0.13 ± 0.02  2.32 ± 0.02
C[C@@]12N=C[C@@H](CS1)O2 >> C=C1N=CC(O)CS1  0.33 ± 0.02  2.84 ± 0.02
C[C@@]12N=C[C@@H](CS1)O2 >> [C-]#[N+]C1(C)OCCS1  0.70 ± 0.02  3.10 ± 0.02
C[C@@]12N=C[C@@H](CS1)O2 >> C[C@@]12N[C][C@@H](CS1)O2  1.38 ± 0.02  3.18 ± 0.02
C=C(C)CPC.OCC1(S)C=C1 >> C=C(C)CP(C)[C@@H]1C[C@]1(S)CO  -2.43 ± 0.04  1.71 ± 0.04